Loss of methylamine, calculated reaction energy and barrier (gas phase, no zero-point energy; products apart; closed-shell steps only)

reaction energy, barrier in kJ/mol
- CO/C=C(/O)C(O)CN → CN.CO/C=C(/O)C=O: 62 ± 3, 403 ± 3
- CNC(O)(C=O)CN(C)C → CN.CN(C)CC(=O)C=O: 66 ± 3, 174 ± 3
- CNC(N)N → CN.N=CN: 41 ± 1, 222 ± 1
- CO[C@@](C)(N)[C@@H]1C[C@H]1C → CC(=O)[C@@H]1C[C@H]1C.CN: 14 ± 3, 310 ± 3
- BN[C@@H](CN)[C@H](C)C(=C)C → BN/C=C(/C)C(=C)C.CN: 80 ± 3, 339 ± 9
- CO/C(CO)=C(/O)CN → CN.COC(=C=O)CO: 128 ± 3, 409 ± 3
- CNSCC=O → CN.O=CC=S: 64 ± 2, 175 ± 2